Easiest reactions found, calculated (gas phase, no zero-point energy; products apart; closed-shell steps only; from a machine-learned potential)

**N=C(CN)c1[nH]ccc1N**

| product | barrier (kcal/mol) | reaction energy (kcal/mol) | kind |
|---|---|---|---|
| N=C1C=CN/C1=C(/N)CN | 36.1 ± 0.7 | 8.4 ± 0.7 | [1,5] hydrogen shift |
| N=C(CN)C1=NCC=C1N | 50.6 ± 0.7 | 10.0 ± 0.7 | [1,5] hydrogen shift |
| C=N.N=C=C1NC=CC1N | 87.4 ± 0.7 | 68.7 ± 0.7 |  |

* * *

**C=C[C@@](C)(F)[C@@H]1C[C@@H]1CC**

| product | barrier (kcal/mol) | reaction energy (kcal/mol) | kind |
|---|---|---|---|
| C=CC(C)(F)C(=C)CCC | 69.2 ± 2.1 | -6.7 ± 0.7 |  |

* * *

**CCOC(=O)OC(=O)F**

| product | barrier (kcal/mol) | reaction energy (kcal/mol) | kind |
|---|---|---|---|
| CCOC(=O)F.O=C=O | 37.7 ± 0.6 | -16.7 ± 0.6 | loss of carbon dioxide |
| C=C.O=C(O)OC(=O)F | 48.6 ± 0.6 | 19.8 ± 0.6 | loss of ethylene |
| C=C.O=C(O)F.O=C=O | 59.1 ± 0.6 | 2.5 ± 0.7 |  |
| C[C@@H]1OC(=O)O[C@@]1(O)F | 84.4 ± 0.6 | -7.9 ± 0.6 |  |

* * *

**CC(O)(S)CCN=N**

| product | barrier (kcal/mol) | reaction energy (kcal/mol) | kind |
|---|---|---|---|
| CC(O)([S-])CC[NH+]=N | 26.2 ± 0.6 | 24.6 ± 0.6 | [1,5] hydrogen shift |
| CC1(O)CCNNS1 | 36.3 ± 2.1 | -6.1 ± 0.6 |  |
| CC(=S)CCN=N.O | 43.6 ± 0.6 | 11.6 ± 0.6 | loss of water |
| CC(=O)CCN=N.S | 45.8 ± 0.6 | 9.1 ± 0.6 | loss of hydrogen sulfide |
| C/C(O)=C\CN=N.S | 56.8 ± 0.6 | 19.1 ± 0.6 | loss of hydrogen sulfide |
| C/C(S)=C\CN=N.O | 71.5 ± 0.6 | 15.2 ± 0.6 | loss of water |
| C=C(S)CCN=N.O | 72.6 ± 0.6 | 16.6 ± 0.6 | loss of water |